Loss of acetylene, calculated barrier (gas phase, electronic energies; closed-shell steps only; from a machine-learned potential, ±2 kJ/mol)

barrier in kJ/mol
C#CP(C=C)CNO | C#C.C=C=PCNO | 273
C=CCC1=NCC1 | C#C.C=C1CCN1 | 288
C#CC1(CN)N=CN[SiH2]1 | C#C.NCC1=NC=N[SiH2]1 | 294
C=CC(C)(SC)C(=C)N=C | C#C.C=N/C(C)=C(/C)SC | 296
C#C[C@H](N)[C@H](C)OC | C#C.COC(C)C=N | 312
C#CSC1=NCC1 | C#C.S=C1CC=N1 | 328
C=COCC(=O)S/C=C/S | C#C.O=C(CO)S/C=C/S | 351
C=CSC(=O)CO | C#C.OCC(O)=S | 367
C#C[C@H]1CC[C@@H]1C(=C)C | C#C.C=C(C)C1C=CC1 | 483